Calculated reactions and barriers (gas phase, electronic energies; reactants and products apart; closed-shell steps only)

reactant: C[C@@]1(O)[O:1][C@@H:2]1[SH:3]
product: CC(O)([OH:1])[CH:2]=[S:3]
bonds: broken O1–C2, S3–H4; formed O1–H4
barrier: 32.2 ± 0.4 kcal/mol
reaction energy: -12.2 ± 0.4 kcal/mol

reactant: C[C@@:1]1(O)[O:2][C@@H:3]1S
product: C[C:1](O)=[O:2].S[CH:3]
bonds: broken C1–C3, O2–C3
barrier: 40.0 ± 0.4 kcal/mol
reaction energy: +37.2 ± 0.4 kcal/mol

reactant: C=CN(C=[S:1])[O:2][C:3](=S)[OH:4]
product: C=C/[N+](=C/[SH:1])[O-:2].S=[C:3]=[O:4]
bonds: broken O2–C3, O4–H5; formed S1–H5
barrier: 18.4 ± 0.7 kcal/mol
reaction energy: -5.0 ± 0.6 kcal/mol

reactant: OC([O:3][N:2](C=S)C=[CH2:1])=[S:4]
product: OC(=[O:3])[S:4][CH2:1]/C=[N:2]\C=S
bonds: broken N2–O3; formed C1–S4
barrier: 24.1 ± 0.6 kcal/mol
reaction energy: -49.2 ± 0.6 kcal/mol

reactant: C=C[N:1](C=[S:2])[O:3]C(O)=[S:4]
product: C=C/[N:1]=C/[S:2][S:4]C(O)=[O:3]
bonds: broken N1–O3; formed S2–S4
barrier: 29.1 ± 0.6 kcal/mol
reaction energy: -49.3 ± 0.6 kcal/mol

reactant: C=CN(C=S)OC([OH:1])=[S:2]
product: C=CN(C=S)OC(=[O:1])[SH:2]
bonds: broken O1–H3; formed S2–H3
barrier: 32.0 ± 0.6 kcal/mol
reaction energy: -5.5 ± 0.6 kcal/mol

reactant: C=C[N:1](C=[S:2])[O:3]C(O)=[S:4]
product: C=C/[N:1]=C\[S:2][S:4]C(O)=[O:3]
bonds: broken N1–O3; formed S2–S4
barrier: 33.7 ± 0.7 kcal/mol
reaction energy: -47.8 ± 0.6 kcal/mol

reactant: CC(F)C1=C[O:1][O:2]1.CN1[C@@H]2[C@H]1[BH:3]2
product: CC(F)C(/C=[O+:1]/[BH-:3]1C2C1N2C)=[O:2]
bonds: broken O1–O2; formed O1–B3
barrier: 0.5 ± 0.8 kcal/mol
reaction energy: -86.3 ± 2.2 kcal/mol

reactant: CS/[C:2](ON)=C(/C)OC=[CH2:1]
product: CS[C:2]1(ON)[C-](C)[O+]=C[CH2:1]1
bonds: formed C1–C2
barrier: 56.6 ± 0.7 kcal/mol
reaction energy: +25.2 ± 0.7 kcal/mol

reactant: CS/C(ON)=[C:3](\[O:2]C=[CH2:1])[CH3:4]
product: C([CH3:1])=[O:2].CSC(ON)=[C:3]=[CH2:4]
bonds: broken O2–C3, C4–H5; formed C1–H5
barrier: 65.5 ± 0.7 kcal/mol
reaction energy: +22.7 ± 0.7 kcal/mol

reactant: CNC1=C(C)[CH:1](OC)[CH:2]=C1Cl
product: CNC1=C(Cl)[CH2:2][C:1](OC)=C1C
bonds: broken C1–H3; formed C2–H3
barrier: 33.5 ± 0.8 kcal/mol
reaction energy: -5.3 ± 0.8 kcal/mol

reactant: CNC1=C(C)[CH:1]([O:2]C)[CH:3]=C1Cl
product: CNC1=C(Cl)[CH:3]([O:2]C)[CH:1]=C1C
bonds: broken C1–O2; formed O2–C3
barrier: 43.6 ± 0.8 kcal/mol
reaction energy: +0.4 ± 0.8 kcal/mol

reactant: CNC1=C(C)[CH:1]([O:2][CH3:3])C=[C:4]1Cl
product: CNC1=C(C)[CH:1]=C[CH:4]1Cl.[O:2]=[CH2:3]
bonds: broken C1–O2, C3–H5; formed C4–H5
barrier: 52.0 ± 0.8 kcal/mol
reaction energy: +9.1 ± 0.8 kcal/mol

reactant: C[C:1](C)=C(CN)[CH2:2][CH2:3][NH2:4]
product: C[CH:1](C)C(CN)=[CH2:2].[CH2:3]=[NH:4]
bonds: broken C2–C3, N4–H5; formed C1–H5
barrier: 54.1 ± 0.6 kcal/mol
reaction energy: +23.3 ± 0.6 kcal/mol